Calculated reactions, lowest barriers found (gas phase, no zero-point energy; products apart, ions in contact; closed-shell steps only; ±0.6 kcal/mol)

Reactant: C#CC/C=[NH+]/C(C)=O
Product: C=C1CC=[N+]1C(C)=O
Barrier: 44.7 kcal/mol
Reaction energy: -1.0 kcal/mol

Reactant: C#CC/C=[NH+]/C(C)=O
Product: C=C=C/C=[NH+]/C(C)=O
Barrier: 53.0 kcal/mol
Reaction energy: -10.2 kcal/mol

Reactant: C#CC/C=[NH+]/C(C)=O
Product: C#N.C=C=C.CC#[O+]
Barrier: 53.6 kcal/mol
Reaction energy: 35.8 kcal/mol

---

Reactant: C=C(CO/C=C/CCl)C(F)(F)F
Product: C=C(CC(C=O)CCl)C(F)(F)F
Barrier: 30.9 kcal/mol
Reaction energy: -16.7 kcal/mol

Reactant: C=C(CO/C=C/CCl)C(F)(F)F
Product: C=C(C)C(F)(F)F.O=C=CCCl
Barrier: 52.2 kcal/mol
Reaction energy: 4.3 kcal/mol

Reactant: C=C(CO/C=C/CCl)C(F)(F)F
Product: C#CCCl.C=C(CO)C(F)(F)F
Barrier: 82.2 kcal/mol
Reaction energy: 34.9 kcal/mol

Reactant: C=C(CO/C=C/CCl)C(F)(F)F
Product: FC(F)(F)[C@@H]1CO[C@@H](/C=C/Cl)C1
Barrier: 82.9 kcal/mol
Reaction energy: -17.6 kcal/mol

Reactant: C=C(CO/C=C/CCl)C(F)(F)F
Product: CC1(C(F)(F)F)COC=C1CCl
Barrier: 94.6 kcal/mol
Reaction energy: -21.7 kcal/mol

---

Reactant: C=C(C)CO/C=C\CC(=O)O
Product: C=C(C)CC(C=O)CC(=O)O
Barrier: 32.3 kcal/mol
Reaction energy: -17.6 kcal/mol

Reactant: C=C(C)CO/C=C\CC(=O)O
Product: C=C(C)COC1CCC(=O)O1
Barrier: 53.2 kcal/mol
Reaction energy: -13.1 kcal/mol

Reactant: C=C(C)CO/C=C\CC(=O)O
Product: C=C(C)COC1CC=C(O)O1
Barrier: 68.9 kcal/mol
Reaction energy: 12.3 kcal/mol

Reactant: C=C(C)CO/C=C\CC(=O)O
Product: C=C(C)C=O.C=CCC(=O)O
Barrier: 73.0 kcal/mol
Reaction energy: 4.3 kcal/mol

Reactant: C=C(C)CO/C=C\CC(=O)O
Product: C=C(C)CO/C=C\C.O=C=O
Barrier: 75.9 kcal/mol
Reaction energy: -4.5 kcal/mol

---

Reactant: C[C@@H]1CC(=O)[C@@H](N)C1=N
Product: C[C@@H]1C[C@@]2(O)N[C@H]2C1=N
Barrier: 62.3 kcal/mol
Reaction energy: 19.2 kcal/mol

Reactant: C[C@@H]1CC(=O)[C@@H](N)C1=N
Product: CC1=C(N)C(N)C(=O)C1
Barrier: 73.9 kcal/mol
Reaction energy: -2.6 kcal/mol

Reactant: C[C@@H]1CC(=O)[C@@H](N)C1=N
Product: CC(=C=N)C/C(O)=C/N
Barrier: 82.5 kcal/mol
Reaction energy: 33.1 kcal/mol

---

Reactant: C=C(C#N)CO/C=C/P(C)C
Product: C=C(C#N)CC(C=O)P(C)C
Barrier: 35.2 kcal/mol
Reaction energy: -17.1 kcal/mol

Reactant: C=C(C#N)CO/C=C/P(C)C
Product: C=C(C)C#N.CP(C)C=C=O
Barrier: 49.0 kcal/mol
Reaction energy: -0.9 kcal/mol

---

Reactant: BOCC(=C)C(C)CCC
Product: BOC/C(C)=C\C.C=CC
Barrier: 57.9 kcal/mol
Reaction energy: 22.0 kcal/mol